Calculated reactions (electronic energies, gas phase; relative to separate molecules; closed-shell steps only; machine-learned potential, ±0.6 kcal/mol)

C/[O+]=C(/O)CO

| product | barrier (kcal/mol) |
|---|---|
| C[OH+]C(=O)CO | 50 |

CC(C)(C)/C=C/N=[N+]=[N-]

| product | barrier (kcal/mol) |
|---|---|
| CC(C)(C)C1C=NN=N1 | 32 |
| CC(C)(C)C1C=N1.N#N | 33 |
| CC(C)(C)C=C=NN=N | 64 |
| CC(C)(C)C1=CN1.N#N | 87 |

CCC(=C=N)C(C)=N

| product | barrier (kcal/mol) |
|---|---|
| CC/C(C#N)=C(\C)N | 44 |
| CCC1(C(C)=N)C=N1 | 63 |
| C/C=C(\C=N)C(C)=N | 70 |
| C.CCC(=C=N)C#N | 90 |

C=CC=C.O=C=NCC=O

| product | barrier (kcal/mol) |
|---|---|
| C=C=CCC(O)CN=C=O | 40 |
| C=CCCO/C=C\N=C=O | 40 |
| C=CCCC(=O)/N=C\C=O | 41 |

C#C[C@H](OC=O)O[C@@H](C)O

| product | barrier (kcal/mol) |
|---|---|
| C=C=COC(C)O.O=C=O | 46 |
| C=C=COC=O.CC(=O)O | 48 |

CNN(CN)CN

| product | barrier (kcal/mol) |
|---|---|
| [CH2-]N[NH+](CN)CN | 68 |
| C=NN(CN)CN.[H][H] | 77 |
| C=N.CNNCN | 78 |

O=C=NCB(O)O.O=P(O)(O)O

| product | barrier (kcal/mol) |
|---|---|
| O=C=NCB(O)OP(O)(O)(O)O | 13 |
| O=C(O)N1CB(O)OP1(O)(O)O | 32 |

CCC(O)/C=C(\F)Cl

| product | barrier (kcal/mol) |
|---|---|
| C=C.O/C=C/C(F)Cl | 61 |
| C=C(F)Cl.CCC=O | 83 |
| CC.O=C/C=C(\F)Cl | 90 |